Computed reactions, easiest found (gas phase, electronic energies; reactants and products apart)

Reactant: CC(N)ON=C=CO
Product: CC(N)=O.N#CCO
Barrier: 80 ± 2 kJ/mol
Reaction energy: -284 ± 2 kJ/mol

Reactant: CC(N)ON=C=CO
Product: CC(N)O.N#CC=O
Barrier: 90 ± 9 kJ/mol
Reaction energy: -186 ± 2 kJ/mol

Reactant: CC(N)ON=C=CO
Product: CC=N.O=N/C=C\O
Barrier: 182 ± 2 kJ/mol
Reaction energy: 22 ± 2 kJ/mol


Reactant: C=C(C)SCBr.CC1=CC1C
Product: C=C(C[C@]1(C)C[C@@H]1C)SCBr
Barrier: 109 ± 3 kJ/mol
Reaction energy: -190 ± 3 kJ/mol

Reactant: C=C(C)SCBr.CC1=CC1C
Product: C=C(C)S[C@H](Br)C1[C@@H](C)[C@@H]1C
Barrier: 315 ± 3 kJ/mol
Reaction energy: -206 ± 3 kJ/mol